Easiest reactions found, calculated (gas phase, no zero-point energy; products apart; closed-shell steps only; machine-learned potential)

# CC1(C)[C@H](CO)C[C@H]1Cl

| product | reaction energy (kcal/mol) | barrier (kcal/mol) | kind |
|---|---|---|---|
| C=CCl.CC(C)=CCO | 26 ± 1 | 66 ± 2 | retro-[2+2] cycloaddition |
| C=CCO.CC(C)=CCl | 24 ± 1 | 68 ± 2 | retro-[2+2] cycloaddition |
| CC1(C)[C@H](O)CC[C@H]1Cl | -18 ± 1 | 93 ± 1 |  |
| C=O.CC1(C)CCC1Cl | 19 ± 1 | 98 ± 1 | loss of formaldehyde |

# c1ncc(C2CC2)o1

| product | reaction energy (kcal/mol) | barrier (kcal/mol) | kind |
|---|---|---|---|
| C=CCc1cnco1 | -5 ± 1 | 63 ± 2 |  |
| C=C/C=C1\CN=CO1 | 4 ± 1 | 75 ± 1 |  |
| O=CN=C=CC1CC1 | 29 ± 1 | 80 ± 1 |  |
| O/C=N\C=C=C1CC1 | 48 ± 1 | 91 ± 1 |  |
| C1=NCO[C@]12[C@H]1C[C@H]12 | 40 ± 1 | 93 ± 1 |  |
| C1=NCOC1=C1CC1 | 27 ± 1 | 98 ± 1 | [1,5] hydrogen shift |

# CC(C)C(C)C=C1CC1

| product | reaction energy (kcal/mol) | barrier (kcal/mol) | kind |
|---|---|---|---|
| C/C=C/C1CC1.C=CC | 13 ± 1 | 56 ± 1 | loss of propene |
| C/C=C\C1CC1.C=CC | 14 ± 1 | 59 ± 1 | loss of propene |
| CC1=C[C@H]1[C@@H](C)C(C)C | 12 ± 1 | 64 ± 1 |  |
| C=C/C=C\C(C)C(C)C | -19 ± 1 | 80 ± 1 |  |
| C[C@H]1CC2(CC2)C[C@@H]1C | -26 ± 1 | 99 ± 1 |  |